Ring opening: 6 computed examples (gas phase, electronic energies; from a machine-learned potential)

(barrier, reaction energy; kcal/mol)
CN1CC(C#CC=S)(CCl)O1 | C=[N+](C)OC(=C=C=C[S-])CCl | 50.2 ± 2.2 | 25.9 ± 0.8
CCC1(C)C=CC1 | C=C/C=C(\C)CC | 38.1 ± 0.3 | -11.8 ± 0.3
C[C@@]12C=C(C=O)[C@]1(N)C2 | CC1=CC(C=O)=C(N)C1 | 14.8 ± 0.6 | -56.8 ± 0.6
CC/N=C(/Cl)C1CN1 | C=[NH+][CH-]/C(Cl)=N\CC | 41.7 ± 0.6 | 9.4 ± 0.6
CN[C@@]12CC=C1C[C@@H]2CCl | C=CC1=C(NC)C(CCl)C1 | 24.0 ± 0.7 | -41.9 ± 0.7
C=C[C@@]1([C@@](C)(F)N(N)[SiH3])NP1 | C=C[C-]([NH+]=P)C(C)(F)N(N)[SiH3] | 27.1 ± 2.1 | 4.0 ± 0.8